Easiest reactions found, calculated (gas phase, no zero-point energy; relative to the pair in contact; products in contact; machine-learned potential, ±0.8 kcal/mol)

C=[N+]([O-])[O-].FC(F)(F)c1ccc(C2CO2)cc1
  O=[N+]([O-])CC(C[O-])c1ccc(C(F)(F)F)cc1   ΔE -20.0 kcal/mol   barrier 23.3 kcal/mol

* * *

C1CC(C2CO2)C1.C=[N+]([O-])[O-]
  C=[N+]([O-])OCC([O-])C1CCC1   ΔE 2.8 kcal/mol   barrier 20.2 kcal/mol
  C=[N+]([O-])[O-].OCC=C1CCC1   ΔE -18.8 kcal/mol   barrier 45.2 kcal/mol